Easiest reactions found, calculated (electronic energies, gas phase; products apart)

C=C[C@H]1N[C@@]1(C)Cl
  C=C[CH-]/[NH+]=C(/C)Cl   Ea = 40.2 ± 0.5 kcal/mol, reaction energy +16.8 ± 0.5 kcal/mol  (ring opening)
  C=CC1N=C1C.Cl   Ea = 41.7 ± 0.5 kcal/mol, reaction energy +20.7 ± 0.5 kcal/mol  (loss of hydrogen chloride)

C/C=C(\N=N/C)OCC
  CCOC1=NN(C)C1C   Ea = 41.0 ± 2.1 kcal/mol, reaction energy -9.3 ± 0.6 kcal/mol  (ring closure (ring of 4))
  C=C.CCC(=O)/N=N\C   Ea = 43.8 ± 0.6 kcal/mol, reaction energy +3.6 ± 0.6 kcal/mol  (loss of ethylene)
  C=N/N=C(/CC)OCC   Ea = 50.0 ± 0.7 kcal/mol, reaction energy -19.3 ± 0.6 kcal/mol  ([1,5] hydrogen shift)
  C/C=C1\[N-][NH+](C)C(C)O1   Ea = 51.6 ± 0.6 kcal/mol, reaction energy +5.5 ± 0.6 kcal/mol
  C/C=C/OCC.[CH2-][N+]#N   Ea = 52.1 ± 0.6 kcal/mol, reaction energy +9.9 ± 0.6 kcal/mol
  C=NN=C=CC.CCO   Ea = 56.4 ± 0.6 kcal/mol, reaction energy +17.6 ± 0.6 kcal/mol  (loss of ethanol)

BC1CC=NNC1
  [BH3-]C1C=CN=[NH+]C1   Ea = 21.6 ± 0.5 kcal/mol, reaction energy +19.8 ± 0.5 kcal/mol  ([1,3] hydrogen shift)
  C1N[NH+]2[BH-]3C1CC32   Ea = 41.6 ± 0.5 kcal/mol, reaction energy +1.1 ± 0.5 kcal/mol
  B1CC=NNCC1   Ea = 46.1 ± 0.5 kcal/mol, reaction energy -10.0 ± 0.5 kcal/mol
  [BH2-]=C1CC=N[NH2+]C1   Ea = 46.9 ± 0.5 kcal/mol, reaction energy +30.4 ± 0.5 kcal/mol  (hydrogen shift)
  [BH2-]=C1CCN=[NH+]C1   Ea = 59.2 ± 0.5 kcal/mol, reaction energy +41.0 ± 2.2 kcal/mol  (hydrogen shift)
  BC1C[C]NNC1   Ea = 79.8 ± 0.5 kcal/mol, reaction energy +39.4 ± 0.5 kcal/mol  ([1,2] hydrogen shift)

CC=C=CCN=O
  C=C/C(=C/C)N=O   Ea = 26.2 ± 2.1 kcal/mol, reaction energy -15.5 ± 0.5 kcal/mol  ([1,3] shift of a group)
  C#CC(C)ON=C   Ea = 34.7 ± 0.5 kcal/mol, reaction energy -3.3 ± 0.5 kcal/mol  ([3,3] sigmatropic shift)
  CC#CC1CN1O   Ea = 38.5 ± 0.5 kcal/mol, reaction energy +5.5 ± 0.5 kcal/mol
  CC=C=C/C=[NH+]\[O-]   Ea = 44.8 ± 0.5 kcal/mol, reaction energy -10.5 ± 0.5 kcal/mol  ([1,2] hydrogen shift)
  C=CC1=CCNO1   Ea = 48.1 ± 0.5 kcal/mol, reaction energy -28.0 ± 0.5 kcal/mol
  CC=C=C/C=N/O   Ea = 57.9 ± 0.5 kcal/mol, reaction energy -19.8 ± 0.5 kcal/mol  ([1,3] hydrogen shift)

CS[C@]1(Br)C=C[C@@H]1C
  C/C=C/C=C(/Br)SC   Ea = 30.9 ± 0.6 kcal/mol, reaction energy -11.0 ± 0.6 kcal/mol  (ring opening)
  C=S.CC1CC=C1Br   Ea = 49.0 ± 0.6 kcal/mol, reaction energy +26.1 ± 0.6 kcal/mol
  CS[C@]1(Br)C[C@@H]2C[C@@H]21   Ea = 85.2 ± 0.6 kcal/mol, reaction energy +4.4 ± 0.6 kcal/mol

CNCCN1NC=NC1F
  CNCC[NH+]1N=C[N-]C1F   Ea = 50.6 ± 0.7 kcal/mol, reaction energy +11.7 ± 0.7 kcal/mol  ([1,2] hydrogen shift)
  CNCCN1C(F)N1C=N   Ea = 64.9 ± 2.1 kcal/mol, reaction energy +29.0 ± 0.7 kcal/mol  ([1,3] shift of a group)
  C=CN1NC=NC1F.CN   Ea = 65.9 ± 0.7 kcal/mol, reaction energy +16.7 ± 0.7 kcal/mol  (loss of methylamine)
  CNCCN/C(F)=N\C=N   Ea = 78.1 ± 0.7 kcal/mol, reaction energy -17.2 ± 0.7 kcal/mol

N/C=C(\SN)C(=O)F
  N.N=CC(=S)C(=O)F   Ea = 25.6 ± 0.6 kcal/mol, reaction energy +24.9 ± 0.6 kcal/mol  (loss of ammonia)
  NSC(=C=O)C(N)F   Ea = 43.7 ± 0.6 kcal/mol, reaction energy +22.6 ± 0.6 kcal/mol  ([1,3] shift of a group)

C1O[C@H]2P[C@@H]12
  C=CPC=O   Ea = 32.4 ± 2.0 kcal/mol, reaction energy -22.5 ± 0.4 kcal/mol
  OCC1C=P1   Ea = 45.1 ± 0.3 kcal/mol, reaction energy -6.5 ± 0.4 kcal/mol
  PC1=COC1   Ea = 47.4 ± 2.0 kcal/mol, reaction energy -2.8 ± 0.3 kcal/mol
  O=CC1CP1   Ea = 47.9 ± 0.3 kcal/mol, reaction energy -32.2 ± 0.3 kcal/mol
  P=C1COC1   Ea = 55.9 ± 0.4 kcal/mol, reaction energy -1.8 ± 0.3 kcal/mol
  COC1C=P1   Ea = 59.9 ± 0.4 kcal/mol, reaction energy +2.5 ± 0.3 kcal/mol

S=NC1S[C@H]2N[C@@H]2S1
  S=NC1SC=[NH+][CH-]S1   Ea = 7.4 ± 2.1 kcal/mol, reaction energy -38.3 ± 2.1 kcal/mol  (ring opening)

C=CC1=C=CC=C1Cl
  ClC1=CC=C2CC=C12   Ea = 10.2 ± 2.1 kcal/mol, reaction energy -34.8 ± 2.1 kcal/mol  (ring closure (ring of 4))
  ClC1=C2C=CC2C=C1   Ea = 25.7 ± 2.1 kcal/mol, reaction energy -35.1 ± 2.1 kcal/mol
  C=C=C1C=CC=C1Cl   Ea = 40.9 ± 2.1 kcal/mol, reaction energy -53.1 ± 2.1 kcal/mol  ([1,3] hydrogen shift)
  C=CC1=C(Cl)CC#C1   Ea = 55.7 ± 2.1 kcal/mol, reaction energy +12.7 ± 2.1 kcal/mol  ([1,5] hydrogen shift)
  Cl[C@]12C3=C=C[C@H]1C[C@@H]32   Ea = 84.8 ± 2.1 kcal/mol, reaction energy +42.9 ± 2.1 kcal/mol

O=C=C1O[C@@H]2CC[C@@H]2O1
  O=CC(=O)OC1C=CC1   Ea = 33.1 ± 0.5 kcal/mol, reaction energy -25.9 ± 0.4 kcal/mol
  O=C=C(O)OC1C=CC1   Ea = 71.9 ± 0.4 kcal/mol, reaction energy +12.9 ± 0.4 kcal/mol

CC/C(CN)=C(/C)[SiH2]S
  C/C=C(/CC)CN.[SiH2]=S   Ea = 43.9 ± 0.6 kcal/mol, reaction energy +27.4 ± 0.7 kcal/mol
  CC[C@H](CN)[C@]1(C)[SiH2]S1   Ea = 49.1 ± 0.6 kcal/mol, reaction energy +6.1 ± 0.6 kcal/mol
  C=C(CC)C(=C)[SiH2]S.N   Ea = 53.4 ± 0.6 kcal/mol, reaction energy +11.8 ± 0.6 kcal/mol  (loss of ammonia)
  CC[C@]1([C@@H](C)[SiH2]S)CN1   Ea = 68.9 ± 0.6 kcal/mol, reaction energy +10.8 ± 0.6 kcal/mol
  C.C=C(CN)/C(C)=[SiH]/S   Ea = 84.1 ± 2.1 kcal/mol, reaction energy +33.7 ± 0.6 kcal/mol  (loss of methane)